Isomers, calculated energies in kcal/mol (gas phase, no zero-point energy; best shapes found; machine-learned potential, ±0.6 kcal/mol)

BO/[N+]([O-])=C\CCO  0.0
[BH3-]O[N+](=O)/C=C/CO  36.2
[BH3-]O[N+](=O)CC1CO1  48.4
[BH3-]O[N+]1=CC(CO)O1  52.4
[BH3-]O[N+](O)=C=CCO  68.3

CC#CC(C=N)/C=C\CC=O  0.0
CC#C[C@H]1C[C@@H]2C[C@H]3ON2[C@@H]13  28.2
CC#C[C@H]1C=CC[C@H]2ON[C@@H]12  31.1
CC=C=C/C=C\CC1C=NO1  40.5

C=C(BCC)NC  0.0
C/C=N/CBCC  0.1
CCB/C(C)=N\C  3.6
CC[BH2-]CC#[N+]C  28.7

O/C(C=S)=C/C(F)=S  0.0
O=C(C=S)/C=C(\F)S  11.0
O=C1[C@H](C(F)=S)[C@H]1S  25.6